Isomers by computed energy, kJ/mol (electronic energies, gas phase; best shapes found; from a machine-learned potential)

| isomer | energy |
|---|---|
| CC(=O)O[C@@H]1C[C@@H](O)CO1 | 0 |
| CC(=O)[C@@H](C=O)[C@H](O)CO | 60 ± 2 |
| CC(=O)O/C=C\C(O)CO | 61 ± 2 |
| CC(=O)OC[C@@H]1O[C@H]1CO | 107 ± 2 |

| isomer | energy |
|---|---|
| ClC1C=C[SiH2]N1 | 0 |
| ClC1=C[SiH2]NC1 | 9 ± 2 |
| C=C(Cl)CN=[SiH2] | 206 ± 2 |

| isomer | energy |
|---|---|
| N=C1CS[C@@H]2C[C@]12Br | 0 |
| CC1=NCC1(Br)C=S | 64 ± 2 |
| S=CC1=C(CBr)NC1 | 69 ± 2 |
| C=NC(=C)/C(Br)=C\S | 73 ± 2 |
| C=C1NCC1(Br)C=S | 94 ± 2 |
| C=C=NC/C(Br)=C\S | 103 ± 2 |
| C=[NH+]C(=C)/C(Br)=C/[S-] | 209 ± 9 |

| isomer | energy |
|---|---|
| CC1=C(NS)CC1=O | 0 |
| CC(=C=O)/C(C)=N\S | 3 ± 2 |
| CC1=C(O)C/C1=N/S | 37 ± 2 |
| C=C(O)C(C)=C=NS | 69 ± 2 |
| CC1=C(O)C=C1NS | 218 ± 2 |

| isomer | energy |
|---|---|
| CC(=O)/C=C/C(O)c1ccc(Cl)cc1 | 0 |
| O=CC/C=C/C(O)c1ccc(Cl)cc1 | 33 ± 4 |
| O[C@@H](/C=C/[C@@H]1CO1)c1ccc(Cl)cc1 | 125 ± 4 |
| Clc1ccc([C@H]2O[C@@H]2C[C@@H]2CO2)cc1 | 157 ± 4 |

| isomer | energy |
|---|---|
| N[SiH](S)N1CC1 | 0 |
| CCN(N)[SiH]=S | 101 ± 2 |
| CCN1[NH2+][SiH]1[S-] | 118 ± 2 |
| NN1CC[SiH]1S | 131 ± 2 |
| [CH2-][SiH](S)N1C[NH2+]1 | 429 ± 2 |

| isomer | energy |
|---|---|
| CSC(O)/C=C\c1ccc(N)cc1 | 0 |
| CS[C@@H]1C=C[C@@]2(C=CC(N)=CC2)O1 | 99 ± 4 |
| CSC(O)/C=C\C1=CCC(=N)C=C1 | 116 ± 4 |

| isomer | energy |
|---|---|
| CC1=C(F)[C@@H](Cl)[C@H](F)C1 | 0 |
| C[C@@]1(Cl)C[C@@H](F)C=C1F | 1 ± 3 |
| CC1=C(F)[C@H](F)[C@@H](Cl)C1 | 5 ± 3 |

| isomer | energy |
|---|---|
| C[C@@]1(Cl)CC[C@@]1(C)Br | 0 |
| C=C(C)C(C)(Br)CCl | 2 ± 2 |
| C/C(CCl)=C(/C)CBr | 8 ± 2 |
| C=C(CCl)C(C)(C)Br | 8 ± 2 |
| C=C(Br)CC(C)CCl | 12 ± 2 |
| C[C@@]1(CCl)C[C@@]1(C)Br | 38 ± 2 |

| isomer | energy |
|---|---|
| C=CC(O)S(C)(=O)=O | 0 |
| CS(=O)(=O)C1(O)CC1 | 19 ± 2 |
| C=S1(=O)OCCC1O | 158 ± 2 |
| C=CC(O)S(=C)(=O)O | 199 ± 2 |
| C=CC(O)=S(C)(=O)O | 211 ± 2 |
| C=COS(C)(=O)=CO | 275 ± 2 |